Substitution at oxygen, calculated (gas phase, no zero-point energy; reactants and products apart; closed-shell steps only)

barrier, reaction energy in kJ/mol
O=C(O)C[N+](=O)[O-].S → O=NCC(=O)O.O=[SH2]: 303 ± 2, 118 ± 2
C=[N+](C)[O-].CP(C)CC(=O)O → C=NC.CP(C)(=O)CC(=O)O: 299 ± 9, -282 ± 3
C#[N+][O-].O=C(O)Cc1cccs1 → C#N.O=C(O)CC1=CC=CS1=O: 226 ± 4, -56 ± 4
C#[N+][O-].O=C(O)CC1CC1 → C#N.O=C(CC1CC1)[OH+][O-]: 294 ± 3, 295 ± 3
C=[O+][O-].CP(C)CC(=O)O → C=O.CP(C)(=O)CC(=O)O: 9 ± 3, -535 ± 3
C#[N+][O-].NCCC(=O)O → C#N.O=C(O)CC[NH2+][O-]: 220 ± 3, 4 ± 3
C=[N+](C)[O-].O=C(O)Cc1cccs1 → C=NC.O=C(O)CC1=CC=CS1=O: 218 ± 4, 23 ± 4
C=[O+][O-].CP(C)CC(=O)O → C=O.CP(C)CC(=O)[OH+][O-]: 113 ± 3, 120 ± 3